Loss of hydrogen sulfide: 6 computed examples (electronic energies, gas phase; products apart; closed-shell steps only)

(barrier, reaction energy; kcal/mol)
- CC(=C=O)OCCS → C=COC(C)=C=O.S: 77.2 ± 2.1, 20.0 ± 0.6
- CC(C)(C)C([SiH3])S → CC(C)(C)C=[SiH2].S: 79.2 ± 0.5, 38.1 ± 0.5
- CC1=CC(S)NC1 → Cc1cc[nH]c1.S: 30.8 ± 0.5, -3.9 ± 0.5
- O=C(Br)/C=C/C(O)S → O=C/C=C/C(=O)Br.S: 48.7 ± 2.1, 12.7 ± 0.6
- O=C/C=C/C(O)S → O=C=C/C=C/O.S: 70.1 ± 0.5, 19.6 ± 0.5
- C=C(N)CCCCS → C=CCCC(=C)N.S: 74.5 ± 0.6, 21.1 ± 0.6